Hydrogen shift, calculated (gas phase, electronic energies; closed-shell steps only)

(barrier, reaction energy; kcal/mol)
C=C1CCC(C)(C)CS1 → C=C1[CH-]CC(C)(C)C[SH+]1: 84.8 ± 0.7, 77.8 ± 0.7
C=C1CC(=C)C(=N)S1 → C=C1C=C([CH2-])[SH+]C1=N: 80.3 ± 0.6, 64.6 ± 0.6
C1C[SiH2]C2(CCO2)CO1 → [CH-]1C[OH+]C12COCC[SiH2]2: 88.4 ± 0.6, 84.6 ± 0.6
C=C1N=C(C)C(=C)C(N)N1 → C=C1[N-]C(N)C(=C)C(C)=[NH+]1: 83.1 ± 0.7, 34.4 ± 2.1
Nc1ccc(COCOCC=O)cc1 → N=C1C=CC(COCOCC=O)=CC1: 85.1 ± 1.0, 27.2 ± 1.0
O=C1OCN2CCCC12 → O=C1OC[NH+]2C[CH-]CC12: 85.6 ± 0.7, 78.9 ± 0.6